Computed reactant, transition state and product (gas phase, electronic energies; ±0.6 kcal/mol)

OC1SCSN1CCl → O=CN(CCl)SCS

Start (Å)
O 1.61 1.79 -0.41
C 0.98 0.55 -0.52
S -0.39 0.63 -1.76
C -1.75 0.32 -0.61
S -1.10 0.69 1.04
N 0.45 0.06 0.74
C 0.70 -1.30 1.06
Cl -0.10 -2.52 -0.04
H 0.92 2.45 -0.28
H 1.73 -0.15 -0.87
H -2.55 1.03 -0.81
H -2.10 -0.70 -0.69
H 1.76 -1.51 0.98
H 0.32 -1.51 2.05

Saddle point (Å), 33.9 kcal/mol above the start
O -0.21 0.09 -2.31
C 0.59 -0.18 -1.33
S -1.85 -1.20 -0.44
C -1.87 0.15 0.71
S -0.63 1.49 0.31
N 0.67 0.51 -0.20
C 1.70 0.15 0.75
Cl 1.14 -1.04 1.95
H -1.15 -0.07 -1.91
H 1.42 -0.85 -1.53
H -1.71 -0.17 1.74
H -2.79 0.73 0.64
H 1.98 1.05 1.29
H 2.54 -0.27 0.23

Product (Å), -1.0 kcal/mol from the start
O 0.14 0.15 -2.48
C 0.89 -0.04 -1.55
S -2.09 -1.20 -0.30
C -1.81 0.25 0.73
S -0.60 1.45 0.11
N 0.73 0.48 -0.27
C 1.69 0.15 0.73
Cl 1.17 -1.21 1.79
H -2.32 -0.54 -1.43
H 1.80 -0.65 -1.63
H -1.51 -0.12 1.70
H -2.72 0.84 0.83
H 1.85 1.00 1.39
H 2.62 -0.17 0.27

Changing bonds at start, saddle and product (Å; atoms numbered as listed): O1–H9 0.96, 1.04, 2.76; C2–S3 1.85, 2.79, 3.43; S3–H9 2.68, 1.98, 1.34